Loss of hydrogen chloride, calculated barrier (electronic energies, gas phase; closed-shell steps only; from a machine-learned potential, ±2 kJ/mol)

barrier in kJ/mol
OC1=C(F)OC(Cl)N1 → Cl.Oc1ncoc1F: 58
C[C@@H]1CN[C@]1(F)Cl → CC1CN=C1F.Cl: 124
C=C(NCC)C(C)(O)Cl → C=C(O)C(=C)NCC.Cl: 136
CC(C)C(C)(Cl)CN → C=C(CN)C(C)C.Cl: 193
CCC(NN)C(=N)Cl → CCC(=C=N)NN.Cl: 207
C[C@@H]1C=NC[C@]1(C)Cl → CC1=CN=CC1C.Cl: 211
N[C@@H]1C[C@](Cl)(CO)CNO1 → Cl.NC1C=C(CO)CNO1: 213
CC(Cl)(Br)CCON → C/C(Br)=C/CON.Cl: 233
CCC(C)(Cl)C(C)(C)OC → C=C(CC)C(C)(C)OC.Cl: 240
CCC1=C[C@@H](ON)[C@H](Cl)CN1 → CCC1=CC(ON)=CCN1.Cl: 250
CC[C@@H](F)[C@](F)(Cl)CS → CCC(F)/C(F)=C/S.Cl: 265
C[C@@H]1O[C@H](C)[C@H]1Cl → CC1=CC(C)O1.Cl: 281